Reactions found by calculation (gas phase, electronic energies; reactants and products apart; closed-shell steps only; from a machine-learned potential)

CC1=CC(C#N)C(=O)[CH2:1]C1=[O:2] → CC1=CC(C#N)C(=O)[CH:1]=C1[OH:2] ([1,3] hydrogen shift): broken C1-H3; formed O2-H3; barrier 266 ± 3 kJ/mol; ΔE = +14 ± 3 kJ/mol

CC1=C[CH:1](C#N)[C:2](=O)[CH2:3]C1=[O:4] → C/C(=C/[C:1](C#N)=[C:2]=O)C(=[CH2:3])[OH:4] (rearrangement): broken C1-H5, C2-C3; formed O4-H5; barrier 324 ± 3 kJ/mol; ΔE = +133 ± 3 kJ/mol

C[C:1]1=CC(C#N)C(=O)[CH2:2][C:3]1=O → C/[CH:1]=C/C(C#N)C(=O)[CH:2]=[C:3]=O (rearrangement): broken C1-C3, C2-H4; formed C1-H4; barrier 324 ± 3 kJ/mol; ΔE = +91 ± 3 kJ/mol

N#CC1[CH:2]=C([CH3:1])C(=O)C[C:3]1=[O:4] → N#C[C@H]1[C@H:2]2C(=[CH2:1])C(=O)C[C@@:3]12[OH:4] (rearrangement): broken C1-H5; formed C2-C3, O4-H5; barrier 345 ± 3 kJ/mol; ΔE = +94 ± 3 kJ/mol

N#[C:3][CH:2]1C=C([CH3:1])C(=O)CC1=O → N#[CH:3].O=C1CC(=O)[CH:2]=CC1=[CH2:1] (loss of hydrogen cyanide): broken C1-H4, C2-C3; formed C3-H4; barrier 375 ± 3 kJ/mol; ΔE = +99 ± 3 kJ/mol

CC1=C[CH:1](C#N)C(=O)[CH2:2][C:3]1=O → CC(/C=[C:1](/C#N)C(=O)[CH3:2])=[C:3]=O (rearrangement): broken C1-H4, C2-C3; formed C2-H4; barrier 423 ± 3 kJ/mol; ΔE = +109 ± 3 kJ/mol

CC(N)(CO)[NH2:3].OCC/[CH:2]=[CH:1]\O → C[C@@](N)(CO)[NH:3][C@H:1](O)[CH2:2]CCO (addition): broken N3-H4; formed C1-N3, C2-H4; barrier 243 ± 4 kJ/mol; ΔE = -77 ± 4 kJ/mol

SC1C[BH:1]O[O:2]C1 → SC1C[BH-:1]2O[O+:2]2C1 (ring closure (ring of 3)): formed B1-O2; barrier 73 ± 2 kJ/mol; ΔE = +61 ± 2 kJ/mol

SC1CB[O:1][O:2][CH2:3]1 → SC(CB[OH:1])[CH:3]=[O:2] (rearrangement): broken O1-O2, C3-H4; formed O1-H4; barrier 139 ± 9 kJ/mol; ΔE = -257 ± 2 kJ/mol

B1CC([SH:1])C[O:3][O:2]1 → B1CC(C[OH:3])[S:1][O:2]1 (rearrangement): broken S1-H4, O2-O3; formed S1-O2, O3-H4; barrier 173 ± 9 kJ/mol; ΔE = -203 ± 2 kJ/mol

SC1C[BH:1][O:2][O:3]C1 → SC1C[B:1]([OH:2])[O:3]C1 (rearrangement): broken B1-H4, O2-O3; formed B1-O3, O2-H4; barrier 223 ± 2 kJ/mol; ΔE = -440 ± 2 kJ/mol